Reactions found by calculation (gas phase, no zero-point energy; closed-shell steps only)

reactant: CCC1(C)C[O:1][CH2:2]N1C
product: CCC(C)(C[O-:1])[N+](C)=[CH2:2]
bonds: broken O1–C2
barrier: 55.5 ± 0.7 kcal/mol
reaction energy: +49.3 ± 0.6 kcal/mol

reactant: C[CH2:1][C:2]1(C)COC[N:3]1C
product: C/[CH:1]=[C:2](/C)COC[NH:3]C
bonds: broken C1–H4, C2–N3; formed N3–H4
barrier: 70.5 ± 0.6 kcal/mol
reaction energy: +12.3 ± 0.6 kcal/mol

reactant: CCC1(C)N(C)[CH2:3][O:2][CH2:1]1
product: CCC(C)(N(C)[CH:3]=[O:2])[CH3:1]
bonds: broken C1–O2, C3–H4; formed C1–H4
barrier: 88.3 ± 2.1 kcal/mol
reaction energy: -20.3 ± 0.6 kcal/mol

reactant: CN1CO[CH2:3][C:2]1(C)[CH2:1]C
product: CN(CO[CH3:3])/[C:2](C)=[CH:1]/C
bonds: broken C1–H4, C2–C3; formed C3–H4
barrier: 97.3 ± 0.7 kcal/mol
reaction energy: +14.1 ± 0.6 kcal/mol

reactant: C[C:3]1([CH2:2][CH3:1])COC[N:4]1C
product: C[C:3]1([CH3:1])COC[N:4](C)[CH2:2]1
bonds: broken C1–C2, C3–N4; formed C1–C3, C2–N4
barrier: 112.2 ± 0.8 kcal/mol
reaction energy: -5.4 ± 0.6 kcal/mol

reactant: CC1=[C:1](N)C[C@@H:2]2C[C@H:3]12
product: CC1=[CH:3]C[C@H:2]2C[C@@:1]12N
bonds: broken C2–C3; formed C1–C2
barrier: 44.1 ± 2.1 kcal/mol
reaction energy: +2.9 ± 0.6 kcal/mol

reactant: CC1=C(N)[CH2:1][C@@H:2]2[CH2:3][C@H:4]12
product: C/C(C(N)=[CH2:1])=[CH:4]/[CH:2]=[CH2:3]
bonds: broken C1–C2, C3–C4
barrier: 53.0 ± 2.1 kcal/mol
reaction energy: +8.1 ± 0.6 kcal/mol

reactant: CC1=[C:1](N)[CH2:2][C@@H:3]2C[C@H:4]12
product: CC1=[CH:4]C[CH:3]=[CH:2][CH:1]1N
bonds: broken C2–H5, C3–C4; formed C1–H5
barrier: 59.6 ± 0.6 kcal/mol
reaction energy: -6.3 ± 0.6 kcal/mol

reactant: CC1=C([NH2:1])C[C@@H]2[CH2:2][C@H:3]12
product: CC1=[CH:3]C([CH3:2])CC1=[NH:1]
bonds: broken N1–H4, C2–C3; formed C2–H4
barrier: 61.6 ± 0.6 kcal/mol
reaction energy: -15.5 ± 0.6 kcal/mol

reactant: CC1=[C:1]([NH2:2])[CH2:3][C@@H]2C[C@H]12
product: CC([C@H]1C[C@H]1[CH3:3])=[C:1]=[NH:2]
bonds: broken C1–C3, N2–H4; formed C3–H4
barrier: 102.9 ± 0.6 kcal/mol
reaction energy: +24.1 ± 0.6 kcal/mol

reactant: C=NC(=[C:1]=O)[CH:2]1C(=[CH2:4])[O:3]1
product: C=NC1=[CH:2]C(=[O:3])[CH2:4][C:1]1=O
bonds: broken C2–O3; formed C1–C4
barrier: 11.1 ± 0.6 kcal/mol
reaction energy: -62.7 ± 0.6 kcal/mol

reactant: C=C1OC1C(N=[CH2:1])=[C:2]=O
product: C=C1OC1C1=N[CH2:1][C:2]1=O
bonds: formed C1–C2
barrier: 30.7 ± 0.6 kcal/mol
reaction energy: -1.5 ± 0.6 kcal/mol